Calculated reactions (electronic energies, gas phase; reactants and products apart; from a machine-learned potential)

reactant: CN(C)/[CH:1]=C\[CH3:2].[CH2:3]=[PH:4]
product: CN(C)[CH:1](C=[CH2:2])[PH:4][CH3:3]
bonds: broken C2–H5; formed C1–P4, H5–C3
barrier: 20.7 ± 0.6 kcal/mol
reaction energy: -24.1 ± 0.6 kcal/mol

reactant: C=[PH:3].CN(C)/[CH:1]=[CH:2]\C
product: C=[P:3][CH:2](C)[CH2:1]N(C)C
bonds: broken P3–H4; formed C1–H4, C2–P3
barrier: 30.4 ± 0.6 kcal/mol
reaction energy: -26.4 ± 0.6 kcal/mol

reactant: CN(C)/C=C\[CH3:1].[CH2:2]=[PH:3]
product: CN(C)/C=C\[CH2:1][PH:3][CH3:2]
bonds: broken C1–H4; formed C1–P3, H4–C2
barrier: 67.7 ± 0.6 kcal/mol
reaction energy: -28.5 ± 0.6 kcal/mol

* * *

reactant: C=C(C)Oc1c[cH:2]cc[cH:1]1.[CH2:3]=[PH:4]
product: C=C(C)OC1=C[C@H:2]2C=C[C@@H:1]1[PH:4][CH2:3]2
bonds: formed C1–P4, C2–C3
barrier: 20.1 ± 0.9 kcal/mol
reaction energy: -6.2 ± 0.8 kcal/mol

reactant: C=C(C)Oc1c[cH:1]cc[cH:2]1.[CH2:3]=[PH:4]
product: C=C(C)OC1=C[C@@H:1]2C=C[C@H:2]1[CH2:3][PH:4]2
bonds: formed C1–P4, C2–C3
barrier: 23.3 ± 0.9 kcal/mol
reaction energy: -5.6 ± 0.8 kcal/mol

reactant: C=C(C)Oc1cc[cH:2][cH:1]c1.C=[PH:3]
product: C=C(C)OC1=C[CH2:1][CH:2]([P:3]=C)C=C1
bonds: broken P3–H4; formed C1–H4, C2–P3
barrier: 45.6 ± 0.8 kcal/mol
reaction energy: 6.2 ± 0.8 kcal/mol

reactant: C=C(C)Oc1ccc[cH:1][cH:2]1.C=[PH:3]
product: C=C(C)OC1=CC=C[CH2:1][CH:2]1[P:3]=C
bonds: broken P3–H4; formed C1–H4, C2–P3
barrier: 46.7 ± 0.8 kcal/mol
reaction energy: 6.1 ± 0.8 kcal/mol

* * *

reactant: C(=[CH:1]\C1CCC1)/[CH3:2].[CH2:3]=[PH:4]
product: C([CH:1](C1CCC1)[PH:4][CH3:3])=[CH2:2]
bonds: broken C2–H5; formed C1–P4, H5–C3
barrier: 15.5 ± 0.6 kcal/mol
reaction energy: -27.8 ± 0.6 kcal/mol

reactant: C/[CH:1]=C/[CH:2]1CCC1.[CH2:3]=[PH:4]
product: C[CH:1](C=[C:2]1CCC1)[CH2:3][PH2:4]
bonds: broken C2–H5; formed C1–C3, H5–P4
barrier: 21.1 ± 0.6 kcal/mol
reaction energy: -24.4 ± 0.6 kcal/mol

reactant: C/[CH:2]=[CH:1]/C1CCC1.C=[PH:3]
product: C=[P:3][CH:2](C)[CH2:1]C1CCC1
bonds: broken P3–H4; formed C1–H4, C2–P3
barrier: 28.0 ± 0.6 kcal/mol
reaction energy: -25.8 ± 0.6 kcal/mol

reactant: C/[CH:1]=C/[CH:2]1CC[CH2:3]1.[CH2:4]=[PH:5]
product: C[CH:1]1/C=[CH:2]/CC[CH2:3][CH2:4][PH:5]1
bonds: broken C2–C3; formed C1–P5, C3–C4
barrier: 46.3 ± 0.7 kcal/mol
reaction energy: -40.5 ± 0.6 kcal/mol

* * *

reactant: Cl/[CH:1]=C\[CH3:2].[CH2:3]=[PH:4]
product: Cl[CH:1](C=[CH2:2])[PH:4][CH3:3]
bonds: broken C2–H5; formed C1–P4, H5–C3
barrier: 23.4 ± 0.4 kcal/mol
reaction energy: -26.9 ± 0.4 kcal/mol

reactant: Cl/[CH:1]=C\[CH3:2].[CH2:3]=[PH:4]
product: Cl[CH:1](C=[CH2:2])[CH2:3][PH2:4]
bonds: broken C2–H5; formed C1–C3, H5–P4
barrier: 23.6 ± 0.5 kcal/mol
reaction energy: -24.4 ± 0.4 kcal/mol

* * *

reactant: C/[CH:1]=C\[CH:2](C)C.[CH2:3]=[PH:4]
product: C[CH:1](C=[C:2](C)C)[PH:4][CH3:3]
bonds: broken C2–H5; formed C1–P4, H5–C3
barrier: 18.9 ± 0.6 kcal/mol
reaction energy: -32.0 ± 0.6 kcal/mol

reactant: CC(C)/[CH:1]=C\[CH3:2].[CH2:3]=[PH:4]
product: CC(C)[CH:1](C=[CH2:2])[PH:4][CH3:3]
bonds: broken C2–H5; formed C1–P4, H5–C3
barrier: 21.3 ± 0.6 kcal/mol
reaction energy: -28.1 ± 0.6 kcal/mol

reactant: C=[PH:3].CC(C)/[CH:1]=[CH:2]\C
product: C=[P:3][CH:2](C)[CH2:1]C(C)C
bonds: broken P3–H4; formed C1–H4, C2–P3
barrier: 28.9 ± 0.6 kcal/mol
reaction energy: -26.9 ± 0.6 kcal/mol

reactant: C/C=C\C(C)[CH3:1].[CH2:2]=[PH:3]
product: C/C=C\C(C)[CH2:1][CH2:2][PH2:3]
bonds: broken C1–H4; formed C1–C2, H4–P3
barrier: 64.8 ± 0.6 kcal/mol
reaction energy: -24.1 ± 0.6 kcal/mol

reactant: C/C=C\C(C)[CH3:1].[CH2:2]=[PH:3]
product: C/C=C\C(C)[CH2:1][PH:3][CH3:2]
bonds: broken C1–H4; formed C1–P3, H4–C2
barrier: 70.6 ± 0.6 kcal/mol
reaction energy: -28.2 ± 0.6 kcal/mol

* * *

reactant: C/[CH:2]=[CH:1]/C1CO1.[PH3:3]
product: C[CH2:2][C@@H:1]([C@H]1CO1)[PH2:3]
bonds: broken P3–H4; formed C1–P3, C2–H4
barrier: 46.6 ± 0.5 kcal/mol
reaction energy: -23.1 ± 0.5 kcal/mol

reactant: C/[CH:2]=[CH:1]/C1CO1.[PH3:3]
product: C[C@@H:2]([CH2:1][C@H]1CO1)[PH2:3]
bonds: broken P3–H4; formed C1–H4, C2–P3
barrier: 48.3 ± 0.5 kcal/mol
reaction energy: -22.4 ± 0.5 kcal/mol

reactant: C/C=C/C1[CH2:1][O:2]1.[PH3:3]
product: C/C=C/C([CH2:1][PH2:3])[OH:2]
bonds: broken C1–O2, P3–H4; formed C1–P3, O2–H4
barrier: 59.6 ± 2.1 kcal/mol
reaction energy: -35.2 ± 0.5 kcal/mol

reactant: C/[CH:2]=[CH:1]/C1CO1.[PH3:3]
product: C[CH2:2][C@H:1]([C@H]1CO1)[PH2:3]
bonds: broken P3–H4; formed C1–P3, C2–H4
barrier: 72.2 ± 0.7 kcal/mol
reaction energy: -22.1 ± 0.5 kcal/mol

* * *

reactant: C/[CH:1]=C\C=[CH2:2].[PH3:3]
product: C[CH2:1]/C=C\[CH2:2][PH2:3]
bonds: broken P3–H4; formed C1–H4, C2–P3
barrier: 37.7 ± 2.0 kcal/mol
reaction energy: -21.4 ± 0.4 kcal/mol

reactant: C/[CH:1]=C\C=[CH2:2].[PH3:3]
product: C[CH:1](/C=C\[CH3:2])[PH2:3]
bonds: broken P3–H4; formed C1–P3, C2–H4
barrier: 39.8 ± 2.0 kcal/mol
reaction energy: -21.9 ± 0.4 kcal/mol

reactant: C=C/[CH:1]=[CH:2]\C.[PH3:3]
product: C=C[CH2:1][CH:2](C)[PH2:3]
bonds: broken P3–H4; formed C1–H4, C2–P3
barrier: 52.2 ± 0.4 kcal/mol
reaction energy: -19.6 ± 0.4 kcal/mol

* * *

reactant: CC(c1scc[cH:2]1)=[CH2:1].[PH3:3]
product: CC(=C1SC=C[CH:2]1[PH2:3])[CH3:1]
bonds: broken P3–H4; formed C1–H4, C2–P3
barrier: 32.8 ± 2.1 kcal/mol
reaction energy: -6.1 ± 0.6 kcal/mol

reactant: CC(c1scc[cH:2]1)=[CH2:1].[PH3:3]
product: C/C(=C1\SC=C[CH2:2]1)[CH2:1][PH2:3]
bonds: broken P3–H4; formed C1–P3, C2–H4
barrier: 42.5 ± 0.6 kcal/mol
reaction energy: -4.5 ± 0.6 kcal/mol

reactant: C[C:2](c1cccs1)=[CH2:1].[PH3:3]
product: C[CH:2](c1cccs1)[CH2:1][PH2:3]
bonds: broken P3–H4; formed C1–P3, C2–H4
barrier: 51.1 ± 0.6 kcal/mol
reaction energy: -20.9 ± 0.6 kcal/mol

reactant: C=C(C)[c:1]1cc[cH:2]s1.[PH3:3]
product: C=C(C)[C@H:1]1C=C[C@H:2]([PH2:3])S1
bonds: broken P3–H4; formed C1–H4, C2–P3
barrier: 51.2 ± 0.6 kcal/mol
reaction energy: -0.8 ± 0.6 kcal/mol

reactant: C=C(C)[c:1]1scc[cH:2]1.[PH3:3]
product: C=C(C)[C@H:1]1SC=C[C@@H:2]1[PH2:3]
bonds: broken P3–H4; formed C1–H4, C2–P3
barrier: 53.5 ± 2.1 kcal/mol
reaction energy: -1.3 ± 0.6 kcal/mol

* * *

reactant: C[C:2](C1CCC1)=[CH2:1].[PH3:3]
product: C[C:2](C1CCC1)([CH3:1])[PH2:3]
bonds: broken P3–H4; formed C1–H4, C2–P3
barrier: 44.2 ± 0.6 kcal/mol
reaction energy: -23.1 ± 0.6 kcal/mol

reactant: C[C:2](C1CCC1)=[CH2:1].[PH3:3]
product: C[CH:2](C1CCC1)[CH2:1][PH2:3]
bonds: broken P3–H4; formed C1–P3, C2–H4
barrier: 48.4 ± 0.6 kcal/mol
reaction energy: -22.9 ± 0.6 kcal/mol

* * *

reactant: C/[CH:2]=C/C=[CH2:1].[PH3:3]
product: C[CH:2](/C=C\[CH3:1])[PH2:3]
bonds: broken P3–H4; formed C1–H4, C2–P3
barrier: 33.9 ± 0.5 kcal/mol
reaction energy: -20.8 ± 0.4 kcal/mol

reactant: C/[CH:1]=C/C=[CH2:2].[PH3:3]
product: C[CH2:1]/C=C\[CH2:2][PH2:3]
bonds: broken P3–H4; formed C1–H4, C2–P3
barrier: 36.9 ± 0.4 kcal/mol
reaction energy: -20.3 ± 0.4 kcal/mol

reactant: C/C=C/[CH:2]=[CH2:1].[PH3:3]
product: C/C=C/[CH2:2][CH2:1][PH2:3]
bonds: broken P3–H4; formed C1–P3, C2–H4
barrier: 50.5 ± 0.4 kcal/mol
reaction energy: -20.8 ± 0.4 kcal/mol

reactant: C=C/[CH:1]=[CH:2]/C.[PH3:3]
product: C=C[CH2:1][CH:2](C)[PH2:3]
bonds: broken P3–H4; formed C1–H4, C2–P3
barrier: 50.8 ± 0.4 kcal/mol
reaction energy: -18.5 ± 0.4 kcal/mol

* * *

reactant: C/C=C\[C:1](OC)=[O:2].[PH3:3]
product: C/C=C\[C:1](OC)([OH:2])[PH2:3]
bonds: broken P3–H4; formed C1–P3, O2–H4
barrier: 52.5 ± 0.6 kcal/mol
reaction energy: 9.4 ± 0.6 kcal/mol

reactant: C/C=C\[C:1](=O)[O:2]C.[PH3:3]
product: C/C=C\[C:1](=O)[PH2:3].C[OH:2]
bonds: broken C1–O2, P3–H4; formed C1–P3, O2–H4
barrier: 60.7 ± 0.6 kcal/mol
reaction energy: 15.7 ± 0.6 kcal/mol

reactant: COC(=O)/[CH:1]=[CH:2]\C.[PH3:3]
product: COC(=O)[CH2:1][CH:2](C)[PH2:3]
bonds: broken P3–H4; formed C1–H4, C2–P3
barrier: 62.2 ± 0.6 kcal/mol
reaction energy: -23.5 ± 0.6 kcal/mol

* * *

reactant: CC(C(C)=[O:2])=[CH2:1].[PH3:3]
product: C/C(=C(\C)[OH:2])[CH2:1][PH2:3]
bonds: broken P3–H4; formed C1–P3, O2–H4
barrier: 37.8 ± 0.5 kcal/mol
reaction energy: -11.3 ± 0.5 kcal/mol

reactant: CC(=O)[C:2](C)=[CH2:1].[PH3:3]
product: CC(=O)[CH:2](C)[CH2:1][PH2:3]
bonds: broken P3–H4; formed C1–P3, C2–H4
barrier: 41.7 ± 0.5 kcal/mol
reaction energy: -20.9 ± 0.5 kcal/mol